Calculated relative energies of isomers, kJ/mol (gas phase, no zero-point energy; best shapes found)

CC(COS(=O)(=O)O)C(=O)O  0
COS(=O)(=O)OCCC(=O)O  56 ± 3
COS(=O)(=O)OCC=C(O)O  154 ± 3
COS1(=O)(O)OCCC(=O)O1  308 ± 3

CN(S)C=O  0
CO/C=N/S  69 ± 1
CO/C=[NH+]/[S-]  122 ± 1
COCN=S  181 ± 8

[C-]#[N+]C/C=C(/C)C#CF  0
C=N/C=C/C(=C)C#CF  0
C=C(C#CF)C1C=NC1  42 ± 3
FC#C[C@@H]1C[C@H]2N=C[C@@H]12  70 ± 3

COS(=O)(=O)OCC(F)(F)F  0
COS(=O)(=O)OC(F)(F)CF  29 ± 3
O=S1(O)(OCC(F)(F)F)CO1  244 ± 3
COS1(=O)(O)OC1C(F)(F)F  263 ± 3